Computed reactant, transition state and product (gas phase, electronic energies; ±3 kJ/mol)

C=C1OCC1/C=C\NC → C=C=C(/C=C\NC)CO

20
reactant, positions in Å
C 3.04 1.65 -0.15
C 1.77 1.58 -0.54
O 1.03 2.55 -1.19
C -0.16 1.73 -1.11
C 0.65 0.58 -0.46
C 0.25 0.08 0.89
C -0.61 -0.93 1.06
N -1.21 -1.67 0.06
C -2.43 -2.39 0.37
H 3.62 2.54 -0.32
H 3.49 0.81 0.35
H -0.91 2.19 -0.45
H -0.58 1.55 -2.10
H 0.79 -0.25 -1.16
H 0.68 0.55 1.76
H -0.85 -1.27 2.06
H -1.23 -1.21 -0.84
H -2.25 -3.05 1.21
H -2.72 -3.00 -0.48
H -3.26 -1.73 0.63

20
transition state, 369 kJ/mol above the reactant
C 2.82 2.00 0.14
C 1.68 1.49 -0.29
O 0.96 2.06 -1.52
C -0.29 1.76 -0.69
C 0.54 0.61 -0.12
C 0.25 -0.21 1.06
C -0.52 -1.31 1.01
N -1.02 -1.87 -0.15
C -2.32 -2.51 -0.10
H 3.35 2.73 -0.44
H 3.24 1.63 1.06
H -0.42 2.64 -0.06
H -1.15 1.58 -1.33
H 0.90 0.90 -1.68
H 0.67 0.07 2.02
H -0.74 -1.87 1.91
H -0.85 -1.30 -0.96
H -2.33 -3.24 0.70
H -2.50 -3.04 -1.03
H -3.14 -1.81 0.07

20
product, 32 kJ/mol relative to the reactant
C 3.36 1.59 0.48
C 2.19 1.08 0.23
O 0.89 1.99 -1.88
C 0.19 0.98 -1.18
C 1.01 0.53 0.00
C 0.51 -0.50 0.92
C -0.63 -1.23 0.86
N -1.62 -1.27 -0.10
C -2.94 -1.68 0.34
H 4.26 1.16 0.06
H 3.46 2.47 1.10
H -0.77 1.36 -0.82
H 0.01 0.12 -1.83
H 0.35 2.25 -2.63
H 1.16 -0.72 1.75
H -0.78 -1.95 1.65
H -1.65 -0.48 -0.73
H -2.86 -2.61 0.89
H -3.58 -1.85 -0.52
H -3.43 -0.94 1.00

Changing bonds at start, saddle and product (Å; atoms numbered as listed): C2–O3 1.38, 1.53, 2.64; C5–H14 1.09, 1.63, 3.22; O3–H14 2.81, 1.17, 0.96